Computed activation energies (gas phase, electronic energies; closed-shell steps only)

# C/N=C(/O)CCS

| product | barrier (kcal/mol) | kind |
|---|---|---|
| CNC(=O)CCS | 33.3 ± 0.5 | [1,3] hydrogen shift |


# C=CCC1=CC(CO)C=C[CH+]1

| product | barrier (kcal/mol) | kind |
|---|---|---|
| C=CC[C@H]1[CH+]C=C[C@@H]2CO[C@@H]21 | 55.0 ± 0.5 |  |
| C=CCC1=C/CC\[O+]=C/C=C\1 | 96.6 ± 0.6 |  |


# C[C@H]1S[C@@]2(P)O[C@@H]12

| product | barrier (kcal/mol) | kind |
|---|---|---|
| C[C@H]1SC(=P)[C@H]1O | 40.4 ± 0.5 |  |
| C[C@@H](S)[C@@H]1OC1=P | 53.3 ± 0.6 |  |


# CCOCC(=C=O)CC

| product | barrier (kcal/mol) | kind |
|---|---|---|
| C=C(C=O)CC.CC=O | 49.9 ± 0.4 | loss of acetaldehyde |
| CCC1COCCC1=O | 67.3 ± 0.4 |  |
| C=C.CCC(=C=O)CO | 72.5 ± 0.4 | loss of ethylene |
| C=C(CC)C(C)=O.C=O | 88.3 ± 0.4 | loss of formaldehyde |


# CCC(N)=C=C=NC

| product | barrier (kcal/mol) | kind |
|---|---|---|
| CCC(=N)C=C=NC | 42.4 ± 0.6 | [1,3] hydrogen shift |
| CCC(=N)C#CNC | 45.0 ± 0.6 | [1,5] hydrogen shift |
| C=N[C]/C=C(/N)CC | 56.6 ± 0.6 | [1,4] hydrogen shift |
| CNC#CC1(N)CC1 | 79.0 ± 0.6 |  |
| C/N=C1\C=C(N)CC1 | 84.2 ± 0.6 |  |
| CC.CN=C=C=C=N | 98.6 ± 0.6 | loss of ethane |


# NC1=N[C@H](N)[C@H](O)C1

| product | barrier (kcal/mol) | kind |
|---|---|---|
| NC1=C[C@@H](O)[C@@H]([NH3+])[N-]1 | 50.4 ± 0.6 | [1,4] hydrogen shift |
| N=C1C[C@@H](O)[C@@H](N)N1 | 52.8 ± 0.6 | [1,3] hydrogen shift |
| N=CC(O)CC(=N)N | 54.6 ± 0.6 |  |
| NC1=[NH+][C@H](N)[C@H]([O-])C1 | 56.9 ± 0.6 | [1,4] hydrogen shift |
| NC1=NC(N)C=C1.O | 60.5 ± 0.6 | loss of water |
| N/C=N/C(N)CC=O | 81.3 ± 0.6 |  |
| C/C(N)=N\C(N)C=O | 91.3 ± 0.6 |  |


# N/C=C1/NCPC1=O

| product | barrier (kcal/mol) | kind |
|---|---|---|
| N=CC1=C(O)PCN1 | 10.8 ± 0.6 | [1,5] hydrogen shift |
| C=[NH+]/C(=C/N)C([O-])=P | 45.1 ± 0.6 | ring opening |


# CC1=C(C)[C@H](N)[C@@H](C)CC1

| product | barrier (kcal/mol) | kind |
|---|---|---|
| C/C=C(/C)CCC(C)C=N | 77.0 ± 2.1 |  |
| C=C[C@H](C)[C@@H](N)/C(C)=C/C | 91.9 ± 2.1 |  |
| CCCC/C(C)=C(/C)C=N | 104.0 ± 0.7 |  |
| C/C=C(\C)CCC(C)C=N | 104.3 ± 0.7 |  |
| C=C(C)/C(C)=C(/N)C(C)C | 116.5 ± 2.1 |  |